Addition, calculated barrier and reaction energy (gas phase, electronic energies; relative to separate molecules; closed-shell steps only)

barrier, reaction energy in kcal/mol
C=CO.CC(=O)C1=CC(=O)C=CC1=O → CC(=O)C1=CC(=O)C=CC1(O)CC=O: 15.6 ± 0.6, -21.6 ± 0.6
O=C1C=CC(=O)C([SiH3])=C1.Oc1ccccc1 → O=C1C=CC(=O)[C@]([SiH3])([C@@H]2C=CC=CC2=O)C1: 32.6 ± 1.1, -0.1 ± 1.1
CNC(=S)CCl.N#C[S+]1[BH2-]C1 → C/N=C(\CCl)S/N=C\[S+]1[BH2-]C1: 72.4 ± 0.8, 12.4 ± 0.8
CSC1=CC(=O)C=CC1=O.S → CSC1=CC(=O)C(S)CC1=O: 54.3 ± 0.8, -12.6 ± 0.8
O=C1C=CC(=O)C(CO)=C1.[SiH4] → O=C1CC=C(O[SiH3])C=C1CO: 63.2 ± 0.8, -40.3 ± 0.8
CC(=O)O.O=C1C=CC(=O)C(Cl)=C1 → CC(=O)OC1(O)C=CC(=O)C=C1Cl: 12.2 ± 0.9, -4.0 ± 0.9
C#N.COC(=O)C1=CC(=O)C=CC1=O → COC(=O)C1=CC(O)(C#N)C=CC1=O: 53.5 ± 1.0, -6.4 ± 1.0
BC.C=CCC1=CC(=O)C=CC1=O → C=CC[C@H]1C(=O)C=CC(=O)[C@@H]1BC: 0.1 ± 0.9, -27.2 ± 0.9
Cl/C(Br)=C1\CP1.N#CP1CCN1 → ClC(Br)(/N=C/P1CCN1)C1=PC1: 33.8 ± 0.9, 2.3 ± 0.8
C=CC1=CC(=O)C=CC1=O.CC(=O)O → CC(=O)OC/C=C1/CC(=O)C=CC1=O: 67.0 ± 0.6, -8.2 ± 0.6